[R]C1C=CCC1 with acetic acid (addition): computed barriers against R (electronic energies, gas phase; relative to separate molecules; lowest routes found; ±0.7 kcal/mol)

R = cyclopropyl: C1=CC(C2CC2)CC1.CC(=O)O → CC(O)(O)[C@@H]1C=CC[C@H]1C1CC1

| R | barrier (kcal/mol) | reaction energy (kcal/mol) |
|---|---|---|
| silyl | 47 | -1 |
| methylthio | 47 | 0 |
| cyano | 47 | 0 |
| chloro | 46 | 0 |
| cyclopropyl | 46 | -2 |
| H | 46 | -1 |
| amino | 47 | -3 |